Calculated reaction energies (electronic energies, gas phase; closed-shell steps only; ±0.5 kcal/mol)

{
  "reactant": "C=C[C@@H]1CO[C@]2(C)C[C@]2(C)O1",
  "reactions_kcal_mol": [
    {
      "product": "C=C[C@@H]1COC(=C)C[C@H](C)O1",
      "reaction_energy": -10
    },
    {
      "product": "C=C/C=C/O[C@]1(C)C[C@]1(C)O",
      "reaction_energy": 2
    },
    {
      "product": "C=CC1COC(C)(C)C(=C)O1",
      "reaction_energy": -12
    }
  ]
}